Calculated relative energies of isomers, kcal/mol (gas phase, no zero-point energy; best shapes found; from a machine-learned potential)

CS/C(F)=C\PO  0.0
CSC(F)/C=[PH+]/[O-]  7.2 ± 0.5
CSC(F)C(=O)P  9.9 ± 0.5
CS[C@@H](F)[C@@H]1OP1  14.9 ± 0.5
CSC(F)/C=[O+]\[PH-]  44.2 ± 0.5

CC(C=C=O)SCC#N  0.0
CC1(SCC#N)CC1=O  18.7 ± 0.6
CC1(SCC#N)C=C1O  37.0 ± 0.6
C[C@@]12SC[C]N[C@@H]1C2=O  58.6 ± 0.6

CO[C@@]12CCC[C@@H]1S2  0.0
COC1=CCCC1S  2.8 ± 0.6
COC1=CCC(S)C1  3.1 ± 0.6
CC/C=C(\C=S)OC  18.7 ± 0.6

C=NC1(CC)NC=N/C1=N\C  0.0
C=[NH+]C1(CC)N=C[N-]/C1=N\C  24.5 ± 0.8
C=NC1(CC)/C(=N\C=N)N1C  42.8 ± 0.8

C=CNCC(C)=O  0.0
C=C(C)O/C=N/C  12.3 ± 0.5
C=C(C)OC1CN1  27.9 ± 0.5
C=C(C)O/C=[NH+]/[CH2-]  55.8 ± 0.5

O=C1C=CN[SiH](F)[SiH2]1  0.0
OC1=CC=N[SiH](F)[SiH2]1  11.4 ± 0.6
O=C1CC=N[SiH](F)[SiH2]1  11.5 ± 0.6

CB1[C@@H](N)CCO[C@@H]1F  0.0
C[BH-]1C(C=[NH2+])COC1F  10.6 ± 0.6
C=C[C@H](N)B(C)[C@H](O)F  11.0 ± 0.6
C[BH-]1C(N)CC=[O+]C1F  40.8 ± 0.7

C[C@@]1(C=S)CO[C@H](N)C1  0.0
C[C@@]1(C=S)CO[C@@H](N)C1  0.2 ± 0.6
C[C@@]1(CC=N)CS[C@H]1O  5.5 ± 0.6
CC(C=S)(CO)CC=N  7.7 ± 0.6
CC1(CC=N)COSC1  12.6 ± 0.6

CCc1nccn1C  0.0
C/C=C1/N=CCN1C  26.9 ± 0.6
C/C=C\CN(C)C#N  31.9 ± 0.6
C/C=C1/N[C]CN1C  59.3 ± 0.6
C/C=C1/[N-]CC=[N+]1C  68.0 ± 0.6
C=[N+]1CC[N-]/C1=C/C  76.0 ± 2.1

C=N/N=C1/C=CC(N)=NC1  0.0
C=N/N=C1\C=NC(=N)CC1  6.1 ± 0.7
C=N/N=C1\C=NC(N)=CC1  10.2 ± 0.7
C=N/N=C1/C=C[C@@]2(N)N[C@@H]12  27.3 ± 0.7
C=N/N=C1\C=[NH+]C([NH-])=CC1  44.9 ± 2.1